Calculated relative energies of isomers, kcal/mol (gas phase, electronic energies; best shapes found; machine-learned potential, ±0.6 kcal/mol)

| isomer | energy |
|---|---|
| C=CC(C)(CS)N=C | 0.0 |
| C=CC(C)(C=S)NC | 4.5 |
| C=CC([S-])/C(C)=[NH+]/C | 7.7 |
| C=C[C@]1(NC)C[C@H]1S | 11.9 |
| C=C[C@]1(C)[C@H](S)N1C | 13.2 |
| C=CC(C)([C-]=S)[NH2+]C | 58.9 |